[R]c1ccc[nH]1 with formaldehyde oxide ([3+2] cycloaddition): computed barriers for 5 substituents R (gas phase, electronic energies; relative to separate molecules; lowest routes found; ±0.8 kcal/mol)

R = dimethylphosphino: C=[O+][O-].CP(C)c1ccc[nH]1 → CP(C)[C@]12NC=C[C@H]1COO2

R,barrier / kcal/mol,reaction energy / kcal/mol
chloromethyl,-1.4,-48.4
dimethylphosphino,-0.1,-45.3
phenoxy,0.2,-53.8
H,0.3,-47.3
2-thienyl,2.2,-45.8